Calculated reaction path (electronic energies, gas phase; ±2 kJ/mol)

ClC1CC2=C1OC2 → C=C1CC(Cl)C1=O (ring opening)

Start (Å)
Cl -0.052 0.155 -2.635
C 0.871 -0.112 -1.147
C 0.279 -1.251 -0.224
C 0.054 -0.164 0.855
C 0.475 0.779 0.012
O -0.257 1.883 0.384
C -0.927 0.919 1.317
H 1.920 -0.162 -1.416
H -0.636 -1.637 -0.669
H 0.943 -2.068 0.044
H -1.943 0.768 0.966
H -0.887 1.277 2.342

Saddle point (Å), 58 kJ/mol above the start
Cl 0.143 0.244 -2.710
C 0.857 -0.065 -1.131
C 0.179 -1.171 -0.247
C 0.170 -0.183 0.947
C 0.406 0.820 0.008
O -0.282 1.915 0.102
C -0.884 0.658 1.428
H 1.931 -0.173 -1.244
H -0.808 -1.402 -0.647
H 0.757 -2.078 -0.092
H -1.924 0.466 1.180
H -0.707 1.357 2.233

Product (Å), -291 kJ/mol from the start
Cl 0.305 0.356 -2.922
C 0.766 0.053 -1.246
C -0.097 -0.955 -0.443
C -0.317 0.111 0.620
C 0.358 1.145 -0.230
O 0.505 2.330 -0.182
C -0.835 0.170 1.844
H 1.833 -0.154 -1.219
H -1.008 -1.222 -0.975
H 0.424 -1.855 -0.127
H -1.260 -0.697 2.327
H -0.835 1.107 2.381

Changing bonds at start, saddle and product (Å; atoms numbered as listed): O6–C7 1.50, 1.92, 3.25